Substituent effects on [R]CCS(=O)(=O)C=C ([1,3] hydrogen shift), calculated (gas phase, no zero-point energy; closed-shell steps only; lowest routes found; machine-learned potential, ±0.7 kcal/mol)

R = isopropenyl: C=CS(=O)(=O)CCC(=C)C → C=CS(=O)(O)=CCC(=C)C

barrier, reaction energy (kcal/mol)
carboxy: 60.8, 46.6
isopropenyl: 62.9, 47.9
ethynyl: 63.3, 48.6
phenyl: 63.4, 48.2
dimethylamino: 63.5, 46.7
hydroxy: 63.6, 48.0
trifluoromethoxy: 64.8, 42.3
acetoxy: 64.8, 40.4
acetyl: 65.9, 44.2
amino: 66.0, 47.6
silyl: 68.0, 48.0
acetamido: 69.0, 38.5